Calculated reactions (gas phase, electronic energies; products apart; machine-learned potential, ±0.7 kcal/mol)

C[NH:1][C@@H:2]1CC[C@](F)(N=O)[S:3]1>>C/[N:1]=[CH:2]/CCC(F)(N=O)[SH:3]
broken N1-H4, C2-S3; formed S3-H4
ΔE = 15 kcal/mol; Ea = 33 kcal/mol

CN[C@@H]1C[CH2:1][C@@:2](N=O)([F:3])S1>>CNC1C[CH:1]=[C:2](N=O)S1.[FH:3]
broken C1-H4, C2-F3; formed F3-H4
ΔE = 12 kcal/mol; Ea = 68 kcal/mol